Computed reactions and their energies (electronic energies, gas phase; closed-shell steps only; from a machine-learned potential, ±1 kcal/mol)

**C#CC[C@@H]1C[C@H]1c1ccc(C#N)cc1**

| product | reaction energy (kcal/mol) | kind |
|---|---|---|
| C#CCCC(=C)c1ccc(C#N)cc1 | -7 |  |
| C#C/C=C\C(C)c1ccc(C#N)cc1 | -8 |  |